[3,3] sigmatropic shift, calculated (gas phase, electronic energies; closed-shell steps only; machine-learned potential)

barrier, reaction energy in kcal/mol
CC(C)(C=N)C(=O)C#CF → CC(C)=CNC(F)=C=C=O: 29.4 ± 0.7, -30.8 ± 0.7
CC(=O)Oc1nccc(C(=O)O)n1 → CC(=O)OC1(C(=O)O)C=CN=C=N1: 94.0 ± 0.9, +65.6 ± 0.9
CC(=O)Oc1ncccn1 → CC(=O)OC1C=CN=C=N1: 93.1 ± 0.7, +61.1 ± 0.7
CC#Cc1ccnc(OC(C)=O)n1 → CC#CC1(OC(C)=O)C=CN=C=N1: 94.8 ± 0.9, +69.5 ± 0.9
C=C(C)C1CCC(=O)C1 → C=C1CCC=C(C)CO1: 56.8 ± 0.4, +20.9 ± 0.4
C=C1CC(=O)C(=C=N)[SiH](C)O1 → C=C1CC(=N)C(=C=O)[SiH](C)O1: 54.9 ± 0.8, -5.8 ± 0.8